Calculated reaction energies (gas phase, electronic energies; products apart; ±0.4 kcal/mol)

# COO/C=C\CC(C)C

| product | reaction energy (kcal/mol) | kind |
|---|---|---|
| C=O.CC(C)CCC=O | -54.0 | loss of formaldehyde |